Lowest calculated barriers found (gas phase, no zero-point energy; relative to separate molecules; machine-learned potential, ±0.8 kcal/mol)

Reactant: N/C=C/CBr.[O-]C12O[S+]1N2Cl
Product: O=C(N/C=C/CBr)N(Cl)SO
Barrier: 17.8 kcal/mol
Reaction energy: -40.2 kcal/mol

Reactant: N/C=C/CBr.[O-]C12O[S+]1N2Cl
Product: N[C@H](/C=C\Br)[C@]1(O)OSN1Cl
Barrier: 45.4 kcal/mol
Reaction energy: 3.6 kcal/mol